Isomers by computed energy, kcal/mol (electronic energies, gas phase; best shapes found; ±0.5 kcal/mol)

CCC(S)C/C(C)=N/O  0
CCC(S)C/C(C)=[NH+]\[O-]  9
CCC(S)/C=C(/C)NO  14

C=N/C=C(/Br)CCl  0
Cl/C=C(/Br)C1CN1  14
Cl/C=C1\NC1CBr  19
C=[NH+][CH-]/C(Br)=C\Cl  25

C/C(=C/O)C(=N)N  0
C/C=C(\N)NC=O  1
C/C(=C\O)C(=N)N  10
C[C@@H]1C(N)=N[C@H]1O  18
CC1=C(N)NC1O  29
CC1=C([NH-])[NH2+]C1O  55

N/C=C1/CC(CF)=N1  0
C=C(CF)N=C=CN  11
CC1(CF)N=C1C=N  11
C/C(CF)=N\[C]C=N  21
C=C(CF)/N=C\[C]N  27